Computed reactions, easiest found (gas phase, no zero-point energy; ±0.5 kcal/mol)

reaction, reaction energy, barrier (kcal/mol)
CC/N=C(/N)CC -> CCNC(=N)CC | -2 | 45